[4+2] cycloaddition, calculated (gas phase, no zero-point energy; relative to separate molecules; ±0.8 kcal/mol)

(barrier, reaction energy; kcal/mol)
BC(=C)/C=C/C.SCC1=CCC1 → BC1=C[C@@H](C)[C@]2(CS)CC[C@@H]2C1: 15.3, -47.2
C#CC1(C)CN1.C=CC(O)=C=N → CC1(C2=CC(=N)C(O)=CC2)CN1: 22.4, -90.4
C=C(C)C#N.CC1(O)C=N1 → CC1=C=N[C@@H]2N(C1)[C@]2(C)O: 30.5, 13.3
C=NCSN.Cc1nc[nH]c1N → CC1=N[C@@H]2N[C@@]1(N)CN2CSN: 30.9, -2.0
C=CC(=N)SF.O=C=NC(S)S → O=C1NC(SF)=CCN1C(S)S: 33.4, -39.1
C=C1SC1=O.C=NC#N → C=NC1=NCC2=C(O1)S2: 36.2, 21.6
CNC#CC=N.O=Nc1cnsc1 → CNC1=C=CN[C@@H]2SN=C[C@]12N=O: 37.8, 0.2
C=C1C=CN1.N=C=NCC=N → N=CC/N=C1\CC2=CC(N2)N1: 45.9, 11.2
CC(=N)NC=O.N#CC(=S)SN → CC(=N)NC1N=C=C(SN)SO1: 52.7, 46.4